Isomers by computed energy, kcal/mol (gas phase, no zero-point energy; best shapes found; ±0.5 kcal/mol)

| isomer | energy |
|---|---|
| CC/C(CCl)=N\CNP | 0 |
| CCC1(CCl)PN1CN | 3 |
| CCC(P)(CCl)N1CN1 | 38 |
| [CH2-]/[NH+]=N/C(P)(CC)CCl | 42 |

| isomer | energy |
|---|---|
| CC1=CCCCO1 | 0 |
| CC(=O)C1CCC1 | 7 |
| C=C(O)C1CCC1 | 18 |
| CC(O)=C1CCC1 | 18 |
| C[C@]1(O)[C@H]2CC[C@H]21 | 29 |